Isomers by computed energy, kJ/mol (gas phase, electronic energies; best shapes found; from a machine-learned potential, ±2 kJ/mol)

| isomer | energy |
|---|---|
| N#CN1CPC1=O | 0 |
| N#CNCP=C=O | 20 |
| N#CN1CP=C1O | 65 |

| isomer | energy |
|---|---|
| CN(C)O/C(C#N)=C(\F)NN | 0 |
| CN(C)OC(=C=N)/C(F)=N/N | 61 |
| CN(C)OC1=C(F)N(N)C1=N | 109 |

| isomer | energy |
|---|---|
| CC1(Cl)CSC=N1 | 0 |
| C[C@H]1N=CS[C@H]1Cl | 15 |
| C[C@H](Cl)[C@H]1N=CS1 | 89 |
| [C-]#[N+][C@H](C)[C@@H](S)Cl | 113 |

| isomer | energy |
|---|---|
| O=C(CF)CS | 0 |
| O=CC(F)CS | 12 |
| OCC1(F)CS1 | 33 |
| OC/C(F)=C/S | 46 |
| OC/C(F)=C\S | 57 |
| FC1(CS)CO1 | 70 |
| FC1(S)COC1 | 97 |